Computed barriers for different R in [R]CC(=O)Cl with vinyl alcohol (addition) (gas phase, electronic energies; relative to separate molecules; lowest routes found; ±0.7 kcal/mol)

R = propargyl: C#CCCC(=O)Cl.C=CO → C#CCCC(O)(Cl)CC=O

| R | barrier relative to R = H (kcal/mol) | reaction energy (kcal/mol) |
|---|---|---|
| acetamido | -4.1 | -21.6 |
| cyano | -3.8 | -22.5 |
| phenyl | -1.6 | -19.5 |
| chloro | -1.2 | -18.9 |
| propargyl | 1.1 | -17.4 |
| 2-thienyl | -1.3 | -19.8 |
| trifluoromethoxy | -3.6 | -21.9 |
| ethynyl | -0.3 | -20.6 |
| cyanomethyl | 2.5 | -17.9 |
| H | 0.0 | -17.9 |
| methyl | 0.2 | -17.1 |
| cyclopropyl | -0.1 | -17.3 |
| mercapto | -4.1 | -21.5 |
| carboxymethyl | 1.5 | -17.6 |
| formyl | 3.4 | -20.5 |
| 2-oxopropyl | 3.2 | -16.0 |
| isopropyl | 1.0 | -15.4 |
| fluoromethyl | 3.0 | -17.3 |
| trimethylsilyl | 2.0 | -13.8 |
(R = H: 19.1 kcal/mol)